Calculated barriers (electronic energies, gas phase; closed-shell steps only)

{"reactant": "C[C@]1(Cl)[C@H]2CCC[C@@H]1S2", "reactions_kj_mol": [{"product": "C=C1[C@H]2CCC[C@@H]1S2.Cl", "barrier": 172, "error": 3, "type": "loss of hydrogen chloride"}, {"product": "C/C(Cl)=C/CCCC=S", "barrier": 239, "error": 9}]}

---

{"reactant": "C[C@H]1CS[C@@](C)(CO)N1", "reactions_kj_mol": [{"product": "C=C(CO)NC(C)CS", "barrier": 295, "error": 3}, {"product": "C/C(=C\\O)NC(C)CS", "barrier": 312, "error": 3}, {"product": "C=CCSC(C)(N)CO", "barrier": 325, "error": 3}, {"product": "C/C=N\\C(C)(CO)SC", "barrier": 334, "error": 3}]}

---

{"reactant": "CC1=CCN(O)C1=N", "reactions_kj_mol": [{"product": "CC1=C(N)[N+]([O-])=CC1", "barrier": 250, "error": 3}, {"product": "CC1=CC=NC1=N.O", "barrier": 284, "error": 2, "type": "loss of water"}, {"product": "Cc1ccn(O)c1N", "barrier": 360, "error": 3, "type": "[1,5] hydrogen shift"}, {"product": "C[C@H]1C(=N)N2C[C@@H]1O2", "barrier": 413, "error": 2}]}

---

{"reactant": "CC/C(O)=C(\\C)[SiH3]", "reactions_kj_mol": [{"product": "CCC(=O)C(C)[SiH3]", "barrier": 216, "error": 2, "type": "[1,3] hydrogen shift"}, {"product": "CC#CCC.O[SiH3]", "barrier": 222, "error": 2}, {"product": "CC=C=C(C)[SiH3].O", "barrier": 347, "error": 2, "type": "loss of water"}, {"product": "CC.CC([SiH3])=C=O", "barrier": 367, "error": 2, "type": "loss of ethane"}]}

---

{"reactant": "O=CC(=O)C#C/C=C\\O", "reactions_kj_mol": [{"product": "O=CC=C=CC(=O)C=O", "barrier": 159, "error": 2, "type": "[1,5] hydrogen shift"}]}

---

{"reactant": "CC[SiH2]/C(=C/S)CC", "reactions_kj_mol": [{"product": "CC[SiH2]C(C=S)CC", "barrier": 211, "error": 2}, {"product": "C.C=C(C=S)[SiH2]CC", "barrier": 272, "error": 2, "type": "loss of methane"}]}

---

{"reactant": "C=C(O)/C(CC)=C(\\O)C(C)O", "reactions_kj_mol": [{"product": "CC/C(C(=O)C(C)O)=C(/C)O", "barrier": 81, "error": 2, "type": "[1,5] hydrogen shift"}]}

---

{"reactant": "C#CCC(C#[O+])C(C)=O", "reactions_kj_mol": [{"product": "CC(=O)C1C=C=CC1=[OH+]", "barrier": 505, "error": 2}]}